Isomers, calculated energies in kJ/mol (gas phase, no zero-point energy; best shapes found; from a machine-learned potential)

CC1=C(C)OC(C)(Cl)C1 < CC1=C[C@@H](C)[C@@](C)(Cl)O1 < CC(=O)C/C(C)=C(\C)Cl < C=C(Cl)C(C)CC(C)=O < CC(=O)/C=C\C(C)(C)Cl < C=C(Cl)C(C)/C=C(/C)O < C=C=C[C@@H](C)[C@](C)(O)Cl
0, 9 ± 3, 24 ± 3, 30 ± 3, 37 ± 3, 77 ± 3, 125 ± 3

C/C(S)=C(/P)C[SiH](C)F < C[C@H]1[C@](F)(P)C[Si@@]1(C)S < C[SiH](C)C(C)(S)C(F)=P < C[Si@@H]1C[C@@](F)(P)[C@]1(C)S
0, 88 ± 3, 190 ± 3, 201 ± 3

NC(=O)N(S)OCO < NC(O)(N=S)OCO < NC1(O)OCON1S < N=C(O)N(S)OCO
0, 5 ± 9, 57 ± 2, 76 ± 2

C[C@@H]1CC=C[C@H]1N < C=C1CC(C)CN1 < C#CCC(C)CN
0, 1 ± 2, 125 ± 2

O=C/C=C\CCC(=O)O < O=C(O)CC=C=CCO < O=C(O)C/C=C\C1CO1 < OC1(O)CC1/C=C1\CO1
0, 97 ± 2, 106 ± 2, 281 ± 2

FC1=C[C@H]2O[C@H]2CC1 < C/C=C\OC=C=CF < CCC1C=C=C(F)O1 < C/C=C\C(O)C#CF < CC[C@@H]1O[C@@H]1C#CF
0, 139 ± 2, 163 ± 2, 186 ± 2, 214 ± 2

C=C/C(=C\C=O)OCC < CCOC1=CCOC=C1 < CCO[C@@]12C=CO[C@@H]1C2 < C=CC(=C=CO)OCC < CCOC1(/C=C\O)C=C1
0, 12 ± 2, 76 ± 2, 108 ± 2, 202 ± 2

ON1C=CCBC1 < C=C1BCN(O)C1 < BCN(O)C=C=C
0, 24 ± 2, 191 ± 2

N#CCCC(CN)c1ccco1 < N#CCC[C@@H]1CN[C@@]12C=CCO2 < NCC1(c2ccco2)CC[C]N1
0, 95 ± 4, 163 ± 4

CN(C)C1C=CN=N1 < CN(C)/C=C/C=[N+]=[N-] < CN(C)C=C=CN=N
0, 33 ± 2, 121 ± 2